Calculated reactions (electronic energies, gas phase; relative to separate molecules; closed-shell steps only)

reaction, barrier (kcal/mol)
CO/C(C=O)=C/OCO>>C=O.COC(C=O)C=O,40.4 ± 0.4
CO/C(C=O)=C/OCO>>C=O.CO/C(C=O)=C/O,50.7 ± 0.4
CO/C(C=O)=C/OCO>>CO/C(=C/O)COC=O,54.2 ± 0.4
C/C=C/S[SiH3].CNN1C=CS1>>C=C[C@@H](S[SiH3])[C@H]1CN(NC)S1,34.6 ± 0.8
C/C=C/S[SiH3].CNN1C=CS1>>C=C[C@@H](S[SiH3])[C@H]1CSN1NC,37.6 ± 0.8
C/C=C/S[SiH3].CNN1C=CS1>>C/C=C/S[SiH2]C/C=[N+](\[S-])NC,47.6 ± 0.8
B/N=C\C1(C)CC[SiH2]1>>B=N/C=C(\C)CC[SiH3],28.5 ± 0.6
B/N=C\C1(C)CC[SiH2]1>>CC1([SiH3])C=NBCC1,37.5 ± 0.6
B/N=C\C1(C)CC[SiH2]1>>B=N/C=C(\C)[SiH2]CC,68.2 ± 0.6
C=C(C)B(N)S>>CC1(C)SB1N,52.4 ± 2.0
C=C(C)B(N)S>>C=CC.NB=S,57.0 ± 0.4
C=C(C)B(N)S>>CC1(C)NB1S,71.8 ± 0.4
C=C(C)B(N)S>>C=CC.N=BS,81.5 ± 0.4
C=C(C)B(N)S>>CC1(S)CB1N,96.1 ± 0.5
CCC[C@@H]1C[C@H](O)[C@H]1N>>CCC[C@@H]1C=C[C@H]1N.O,77.4 ± 0.6
CCC[C@@H]1C[C@H](O)[C@H]1N>>CCC[C@H](C)[C@H](N)C=O,77.7 ± 0.6
CCC[C@@H]1C[C@H](O)[C@H]1N>>CCCC1CC=C1N.O,78.3 ± 0.6
CCC[C@@H]1C[C@H](O)[C@H]1N>>CCCC(CN)CC=O,78.4 ± 0.6
CCC[C@@H]1C[C@H](O)[C@H]1N>>CCCC1=CC(O)C1.N,78.4 ± 0.6
CCC[C@@H]1C[C@H](O)[C@H]1N>>CCCCCC(O)C=N,88.5 ± 0.6
CO/N=C(/C)Br.FCNC[SiH3]>>C.C/C(Br)=N/O[SiH2]CNCF,72.6 ± 0.8
CO[C@@]1(ON)N=CN[C@@H]1O>>COC(C=O)(/N=C\N)ON,52.5 ± 0.7
CO[C@@]1(ON)N=CN[C@@H]1O>>COC1=NCNC1O.N=O,54.4 ± 0.7
CO[C@@]1(ON)N=CN[C@@H]1O>>COC1(ON)C=NC=N1.O,57.1 ± 0.7
CO[C@@]1(ON)N=CN[C@@H]1O>>COC(C=O)(NC=N)ON,58.1 ± 0.7
CO[C@@]1(ON)N=CN[C@@H]1O>>COC1=NC=NC1O.NO,59.0 ± 0.7
CO[C@@]1(ON)N=CN[C@@H]1O>>CO.NOC1=NC=NC1O,61.7 ± 0.7
C=C(N)CSC.C=CNCCF>>C=CN(CCF)C(C)(N)CSC,42.5 ± 0.8
CONC1CC1.S=C1OC=C1Cl>>CON(SC1=C(Cl)CO1)C1CC1,48.3 ± 0.8
CB=C(C#C/C=N\C)CC>>CBC1(C#C/C=N\C)CC1,35.0 ± 0.8
CB=C(C#C/C=N\C)CC>>C=NC=C=C/C(=B\C)CC,43.8 ± 0.7
CB=C(C#C/C=N\C)CC>>C=[NH+][CH-]C#C/C(=B/C)CC,67.5 ± 0.7
CC(N)(NF)OC=N>>CC(=N)NF.NC=O,20.0 ± 0.6
C/C=N/C(=S)N(C)N>>CC1N=C(N(C)N)S1,24.5 ± 0.6
C/C=N/C(=S)N(C)N>>C=CNC(=S)N(C)N,70.1 ± 0.6